Loss of methane, calculated (electronic energies, gas phase; closed-shell steps only; from a machine-learned potential)

(barrier; kcal/mol)
COC(Br)/C(=C\[SiH3])SC | C.CSC1=C[SiH2]OC1Br | 71.1 ± 0.6
CO/N=C(\C=S)C(C)C | C.CC(C)c1[c-][s+]on1 | 71.8 ± 0.6
C=C(C)C(C)(O)NC | C.C=C(C)C(=O)NC | 73.7 ± 0.6
CC1C(=O)CC=C1S | C.O=C1C=CC(S)=C1 | 77.9 ± 2.1
C=C1CC(=N)[BH2-][NH+]1C | C.C=C1CC(=N)BN1 | 78.3 ± 0.6
CC1(C(C)(O)ON)CC1 | C.CC1(C(=O)ON)CC1 | 80.6 ± 0.7
CC(=O)Nc1cccc([O-])c1 | C.O=C=Nc1cccc([O-])c1 | 84.1 ± 0.8
C=C(C)/C(N=O)=C(/C)N | C.C=C=C(N=O)C(C)=N | 84.2 ± 0.6
C=CP(CO)C(C)(C)N | C.C=CP(CO)C(C)=N | 86.6 ± 2.1
CC[C@H](C)C#CC[C@@H](C)N | C.CCC(C)C#CCC=N | 89.8 ± 2.1
CC(/C=C\N)CP | C.N=C/C=C\CP | 90.6 ± 0.5
CC(N)(O)C=C=C=N | C.N=C=C=CC(=N)O | 96.9 ± 0.6